Reactions found by calculation (gas phase, electronic energies; products apart)

CC/C(=C/CS)[CH:1]([OH:2])[F:3] → CC/C(=C/CS)[CH:1]=[O:2].[FH:3] (loss of hydrogen fluoride): broken C1-F3, O2-H4; formed F3-H4; activation energy 42 ± 1 kcal/mol, ΔE = 8 ± 1 kcal/mol

CC/[C:1](C(O)F)=[CH:2]/C[SH:3] → CC[C@:1]1([C@H](O)F)[CH2:2]C[S:3]1 (rearrangement): broken S3-H4; formed C1-S3, C2-H4; activation energy 56 ± 2 kcal/mol, ΔE = -7 ± 1 kcal/mol

CC/[C:1](C(O)F)=[CH:2]/C[SH:3] → CC[C@@H:1]([C@H](O)F)[C@@H:2]1C[S:3]1 (rearrangement): broken S3-H4; formed C1-H4, C2-S3; activation energy 57 ± 1 kcal/mol, ΔE = -4 ± 1 kcal/mol

CC/C(=C/[CH2:1][SH:2])[CH:3](O)F → CC/C(C=[CH2:1])=[C:3](\O)F.[SH2:2] (loss of hydrogen sulfide): broken C1-S2, C3-H4; formed S2-H4; activation energy 60 ± 2 kcal/mol, ΔE = 18 ± 1 kcal/mol

CC/[C:1](C(F)[OH:3])=[CH:2]/CS → CC[C@:1]1([CH2:2]CS)[C@@H](F)[O:3]1 (rearrangement): broken O3-H4; formed C1-O3, C2-H4; activation energy 66 ± 1 kcal/mol, ΔE = 12 ± 1 kcal/mol

CC/[C:1](=C/CS)[CH:2](F)[OH:3] → CC/[CH:1]=C/CS.F[CH:2]=[O:3] (fragmentation): broken C1-C2, O3-H4; formed C1-H4; activation energy 81 ± 1 kcal/mol, ΔE = 8 ± 1 kcal/mol